Calculated reactions, lowest barriers found (electronic energies, gas phase; reactants and products apart; closed-shell steps only; from a machine-learned potential, ±0.5 kcal/mol)

reaction, barrier, reaction energy (kcal/mol)
CN(C)/C=C/[Si](C)(C)C.NN >> CC(CN(C)C)[Si](C)(C)NN  76  -24
C#CC(C)(N)C(=C)C >> C#C.C=C(C)C(C)=N  67  15
C=CC(N)C#CN >> C[C@H]1C(=C=N)[C@@H]1N  48  1
C=CC(N)C#CN >> C=CC([NH3+])C#C[NH-]  51  41
C=CC(N)C#CN >> N[C][C@]12C[C@@H]1[C@@H]2N  52  28
C=CC(N)C#CN >> C=C/C(N)=C\[C]N  55  2
C=CC(N)C#CN >> C#C.NC=C=CN  66  33
C=CC(N)C#CN >> C#CN.C=CC=N  73  17
C=CC(N)C#CN >> C=CC(N)C=C=N  77  -12